Calculated reactions (gas phase, electronic energies; relative to separate molecules; closed-shell steps only)

Start: C#C/C=C1/CC=C=NC1C

| product | barrier (kJ/mol) |
|---|---|
| C=C=CC1=C(C)N=C=CC1 | 215 ± 3 |
| C[C@H]1N2C3=CC[C@@]14C=C4[C@H]32 | 340 ± 9 |
| C#C[C@H]1[C@H]2C=C=N[C@H](C)[C@@H]12 | 428 ± 9 |

---

Start: CC(CCS(C)(=O)=O)OS(=O)(=O)O

| product | barrier (kJ/mol) |
|---|---|
| C=CCCS(C)(=O)=O.O=S(=O)(O)O | 190 ± 4 |
| C/C=C\CS(C)(=O)=O.O=S(=O)(O)O | 261 ± 4 |
| CC(CC=S(C)(=O)O)OS(=O)(=O)O | 293 ± 4 |
| CS1(=O)(O)CCC(OS(=O)(=O)O)C1 | 366 ± 4 |
| C=C(C)OS(=O)(=O)O.C=S(C)(=O)O | 412 ± 4 |

---

Start: COP(=O)(OC)OC.CS

| product | barrier (kJ/mol) |
|---|---|
| COP(O)(OC)(OC)SC | 138 ± 3 |
| COP(O)(CS)(OC)OC | 280 ± 3 |
| COP(=O)(O)OC.CSC | 301 ± 3 |
| COP(OC)OC.CSO | 374 ± 4 |

---

Start: C#CCCC(C)ON=O

| product | barrier (kJ/mol) |
|---|---|
| C#CCCC(C)=O.N=O | 178 ± 3 |
| C#CC/C=C/C.O=NO | 233 ± 3 |
| CC1CC=C=CN(O)O1 | 238 ± 3 |
| C#CCCC=C.O=NO | 240 ± 3 |
| CC1CCC(N=O)=CO1 | 257 ± 9 |

---

Start: O=C(F)C1CCC1=O

| product | barrier (kJ/mol) |
|---|---|
| O=C1CCC=C(F)O1 | 160 ± 2 |
| C=C=O.C=CC(=O)F | 218 ± 3 |
| F.O=C=C1CCC1=O | 249 ± 2 |
| O=C1CC/C1=C(/O)F | 290 ± 2 |
| O=C(F)C1=C(O)CC1 | 315 ± 2 |
| O=C[C@H]1C[C@@H]1C(=O)F | 333 ± 2 |
| O=C(F)C1CC=C1O | 346 ± 2 |

---

Start: C#CC(=N)Cl.NNC=C1CC1

| product | barrier (kJ/mol) |
|---|---|
| [NH-]C(Cl)=C=CC1(/C=[NH+]\N)CC1 | 68 ± 3 |
| C=C(C(=N)Cl)C1(/C=N\N)CC1 | 116 ± 3 |
| C#C[C@](N)(Cl)[C@H](NN)C1=CC1 | 169 ± 3 |

---

Start: CC#CC(N)(Cl)CCC

| product | barrier (kJ/mol) |
|---|---|
| CC#CC(=N)CCC.Cl | 89 ± 3 |
| CC#C/C(N)=C/CC.Cl | 108 ± 3 |
| C=CC.CC=C=C(N)Cl | 273 ± 3 |
| C=C=[C-]C([NH3+])(Cl)CCC | 284 ± 3 |
| C[C@H]1C[C@@]2(Cl)[NH2+][C-]2[C@@H]1C | 346 ± 3 |

---

Start: CC(=O)OC(C)(C)C(C)C

| product | barrier (kJ/mol) |
|---|---|
| C=C(C)C(C)C.CC(=O)O | 190 ± 2 |
| CC(=O)C(C)C.CC(C)=O | 386 ± 2 |